Isomers, calculated energies in kcal/mol (gas phase, no zero-point energy; best shapes found; ±0.7 kcal/mol)

| isomer | energy |
|---|---|
| C[SiH]1CCCCO1 | 0 |
| C[C@@H]1CCO[Si@@H]1C | 5 |
| C[C@@H]1CCO[Si@H]1C | 5 |
| CC1CCO[SiH2]C1 | 10 |
| C=CCCO[SiH2]C | 28 |
| C=CCC[OH+][SiH2][CH2-] | 97 |

| isomer | energy |
|---|---|
| C[C@@H]1C(=O)C(=S)O[C@]1(O)F | 0 |
| CCC(=O)C(=O)SC(=O)F | 0 |
| C/C=C(/OC(=O)F)C(=O)S | 4 |
| C/C=C1\OC(O)(F)OC1=S | 5 |
| C[C@@H]1S[C@H](OC(=O)F)C1=O | 6 |
| CCC(=O)C(=S)OC(=O)F | 7 |
| C/C=C(\O)C(=S)OC(=O)F | 8 |
| CCC1=C2OC(F)(OS2)O1 | 74 |

| isomer | energy |
|---|---|
| O=C1SCCCC1Cl | 0 |
| S=C1OCCCC1Cl | 15 |
| C=CCC(Cl)C(=O)S | 17 |
| SC1=C(Cl)CCCO1 | 20 |
| C=CCC(Cl)C(O)=S | 20 |
| O=CCCC(Cl)C=S | 25 |
| OCCCC(Cl)=C=S | 40 |
| C=CCO/C(S)=C\Cl | 46 |
| C=CCO/C(S)=C/Cl | 48 |

| isomer | energy |
|---|---|
| CC1(Cl)C=CC(C=N)=C1N | 0 |
| C=C1CC=C(C=N)C1(N)Cl | 8 |
| C=C1CC[C@@]2(C=N)N[C@@]12Cl | 21 |
| C[C@@]12CC=C(C=N)[C@]1(Cl)N2 | 21 |
| C=CC/C=C(/C=N)C(=N)Cl | 24 |
| C=C1C[C@@H]2N[C@@]1(Cl)[C@@H]2C=N | 30 |

| isomer | energy |
|---|---|
| C=C1CC(O)(Br)C(CSC)=N1 | 0 |
| CS/C=C(\N=C(C)C)C(=O)Br | 1 |
| CS/C=C(/N=C(C)C)C(=O)Br | 5 |
| C=C(C)/N=C(/CSC)C(=O)Br | 10 |
| CSCC1(C(=O)Br)CC(C)=N1 | 11 |
| C=C1COC(Br)C(CSC)=N1 | 11 |
| CSCC1=NC(C)(CBr)C1=O | 16 |

| isomer | energy |
|---|---|
| CC1=C[SiH2]OCS1 | 0 |
| CC1=C[SiH2]OC1S | 0 |
| CC#C[SiH2]OCS | 25 |
| CC=C=[SiH]OCS | 52 |

| isomer | energy |
|---|---|
| FCC1CO[SiH2]C1 | 0 |
| C=CCOC[SiH2]F | 10 |
| C=CCO[SiH2]CF | 24 |
| FC[SiH2]OC1CC1 | 30 |

| isomer | energy |
|---|---|
| CNC1=C(C(C)=S)CCN1 | 0 |
| C/N=C1\NCC\C1=C(/C)S | 7 |
| C/N=C1\NCC[C@@]12S[C@@H]2C | 9 |

| isomer | energy |
|---|---|
| N[C@@H]1CO[Si@H](c2ccccc2)O1 | 0 |
| NC(=O)CO[SiH2]c1ccccc1 | 21 |
| N=C(O)CO[SiH2]c1ccccc1 | 33 |
| O=C1CO[SiH2][C@@H]2C=CC=C[C@H]2N1 | 50 |
| N=C1CO[SiH2][C@@H]2C=CC=C[C@H]2O1 | 69 |

| isomer | energy |
|---|---|
| CC(=O)C/C=[N+](\C)[O-] | 0 |
| CN(O)C1CC(=O)C1 | 5 |
| CC(=O)C[C]N(C)O | 22 |
| [CH2-]/[N+](O)=C\CC(C)=O | 30 |